Calculated reactions, lowest barriers found (gas phase, electronic energies; reactants and products apart; closed-shell steps only; machine-learned potential)

{
  "reactant": "CC(C)=CN=S.Fc1ncon1",
  "reactions_kcal_mol": [
    {
      "product": "CC(C)=CN1SN2OC1N=C2F",
      "reaction_energy": 8.1,
      "barrier": 19.9,
      "error": 2.2,
      "type": "[4+2] cycloaddition"
    },
    {
      "product": "CC1(C)[C@H](N=S)[C@@H]2N=C(F)N1O2",
      "reaction_energy": 8.4,
      "barrier": 31.4,
      "error": 2.2,
      "type": "[4+2] cycloaddition"
    }
  ]
}
{
  "reactant": "C=C1O[C@H]2CC[C@]1(OO)N2",
  "reactions_kcal_mol": [
    {
      "product": "CC(=O)C1(OO)CCC=N1",
      "reaction_energy": -13.7,
      "barrier": 39.2,
      "error": 0.7
    },
    {
      "product": "C=C(O)C1(OO)CC=CN1",
      "reaction_energy": 2.0,
      "barrier": 80.8,
      "error": 0.7
    }
  ]
}
{
  "reactant": "C=C=C(CCl)CCC",
  "reactions_kcal_mol": [
    {
      "product": "C#CC(=C)CCC.Cl",
      "reaction_energy": 17.2,
      "barrier": 51.3,
      "error": 0.6,
      "type": "loss of hydrogen chloride"
    },
    {
      "product": "ClC[C@]12CCC[C@H]1C2",
      "reaction_energy": -23.4,
      "barrier": 78.1,
      "error": 0.6
    }
  ]
}
{
  "reactant": "COC1=CN=N[C@H](O)[C@@]1(O)Br",
  "reactions_kcal_mol": [
    {
      "product": "Br.COC1=CN=NC(O)C1=O",
      "reaction_energy": 13.8,
      "barrier": 34.7,
      "error": 0.8,
      "type": "loss of hydrogen bromide"
    },
    {
      "product": "COC1=CN=[NH+][C@H]([O-])[C@@]1(O)Br",
      "reaction_energy": 19.9,
      "barrier": 39.8,
      "error": 0.8,
      "type": "[1,3] hydrogen shift"
    },
    {
      "product": "CO[C@@H]1C=NN=C(O)[C@@]1(O)Br",
      "reaction_energy": -7.5,
      "barrier": 41.8,
      "error": 0.8,
      "type": "[1,5] hydrogen shift"
    },
    {
      "product": "CO[C@@]1(O)C=NN=C[C@@]1(O)Br",
      "reaction_energy": -2.1,
      "barrier": 49.5,
      "error": 0.8,
      "type": "[1,5] shift of a group"
    },
    {
      "product": "CO[C@@]12C=NN[C@H](O)[C@]1(Br)O2",
      "reaction_energy": 6.6,
      "barrier": 52.8,
      "error": 0.8
    },
    {
      "product": "C=C(OC)C(=O)C(O)Br.N#N",
      "reaction_energy": -51.4,
      "barrier": 56.0,
      "error": 0.8,
      "type": "loss of nitrogen"
    },
    {
      "product": "CO[C@]12CN1N=C(O)[C@@]2(O)Br",
      "reaction_energy": 5.4,
      "barrier": 58.4,
      "error": 0.8
    },
    {
      "product": "CO[C@@H](C=[N+]=[N-])[C@](O)(Br)C=O",
      "reaction_energy": 3.8,
      "barrier": 71.2,
      "error": 0.8
    }
  ]
}
{
  "reactant": "N=C[C@H]1O[C@@]12C=CCO2",
  "reactions_kcal_mol": [
    {
      "product": "N=CC1(C=O)C=CCO1",
      "reaction_energy": -12.3,
      "barrier": 33.4,
      "error": 0.6
    },
    {
      "product": "N=CC(=O)C1C=CCO1",
      "reaction_energy": -13.3,
      "barrier": 41.6,
      "error": 0.7
    },
    {
      "product": "N=CC(O)C1=C=CCO1",
      "reaction_energy": 38.4,
      "barrier": 51.2,
      "error": 0.6
    },
    {
      "product": "N=CC(O)c1ccco1",
      "reaction_energy": -26.3,
      "barrier": 52.9,
      "error": 0.7
    },
    {
      "product": "N=CC1OCC=CC1=O",
      "reaction_energy": -19.6,
      "barrier": 60.4,
      "error": 0.6
    },
    {
      "product": "N=CCOc1ccco1",
      "reaction_energy": -13.2,
      "barrier": 65.9,
      "error": 0.7
    },
    {
      "product": "C1=N[C@H]2CCO[C@]23O[C@H]13",
      "reaction_energy": -4.8,
      "barrier": 93.4,
      "error": 0.6
    }
  ]
}
{
  "reactant": "C=C(C)C(O)CCF",
  "reactions_kcal_mol": [
    {
      "product": "C=CF.CC(C)=CO",
      "reaction_energy": 23.2,
      "barrier": 62.9,
      "error": 0.6
    },
    {
      "product": "CC1(C)OC1CCF",
      "reaction_energy": 7.3,
      "barrier": 66.1,
      "error": 0.6
    },
    {
      "product": "C=C(C)/C=C\\CF.O",
      "reaction_energy": 14.2,
      "barrier": 72.1,
      "error": 0.6,
      "type": "loss of water"
    },
    {
      "product": "CC1(C)[C@@H](F)C[C@H]1O",
      "reaction_energy": -0.1,
      "barrier": 73.4,
      "error": 2.1
    },
    {
      "product": "C=CC.O=CCCF",
      "reaction_energy": 17.4,
      "barrier": 90.2,
      "error": 0.6,
      "type": "loss of propene"
    },
    {
      "product": "C=C(C)C=O.CCF",
      "reaction_energy": 10.1,
      "barrier": 94.8,
      "error": 0.6
    }
  ]
}
{
  "reactant": "O=NC1(Cl)OCS1",
  "reactions_kcal_mol": [
    {
      "product": "[O-][N+]1=C(Cl)OCS1",
      "reaction_energy": -2.6,
      "barrier": 23.9,
      "error": 0.5,
      "type": "[1,2] shift of a group"
    },
    {
      "product": "O=N/C(Cl)=[O+]\\C[S-]",
      "reaction_energy": 27.6,
      "barrier": 37.0,
      "error": 2.1,
      "type": "ring opening"
    },
    {
      "product": "C=O.O=NC(=S)Cl",
      "reaction_energy": 13.5,
      "barrier": 41.7,
      "error": 0.5,
      "type": "retro-[2+2] cycloaddition"
    },
    {
      "product": "ClC12OCON1S2",
      "reaction_energy": -8.2,
      "barrier": 43.6,
      "error": 0.5
    },
    {
      "product": "ClC1=NOSCO1",
      "reaction_energy": -14.1,
      "barrier": 43.8,
      "error": 2.1,
      "type": "[1,3] shift of a group"
    },
    {
      "product": "O/N=C(/Cl)OC=S",
      "reaction_energy": -19.4,
      "barrier": 50.4,
      "error": 2.1
    }
  ]
}
{
  "reactant": "OCNNC(O)O",
  "reactions_kcal_mol": [
    {
      "product": "NNCO.O=CO",
      "reaction_energy": 3.9,
      "barrier": 34.2,
      "error": 0.5,
      "type": "loss of formic acid"
    },
    {
      "product": "O.O=CNNCO",
      "reaction_energy": -0.2,
      "barrier": 42.7,
      "error": 0.5,
      "type": "loss of water"
    },
    {
      "product": "C=O.NNC(O)O",
      "reaction_energy": 21.4,
      "barrier": 50.3,
      "error": 0.5,
      "type": "loss of formaldehyde"
    },
    {
      "product": "C=NNC(O)O.O",
      "reaction_energy": 9.1,
      "barrier": 58.1,
      "error": 0.5,
      "type": "loss of water"
    },
    {
      "product": "O.O/C=N/NCO",
      "reaction_energy": 9.1,
      "barrier": 60.1,
      "error": 0.5,
      "type": "loss of water"
    },
    {
      "product": "O.O/C=N\\NCO",
      "reaction_energy": 5.6,
      "barrier": 64.6,
      "error": 0.5,
      "type": "loss of water"
    }
  ]
}